Easiest reactions found, calculated (gas phase, electronic energies; products apart; from a machine-learned potential, ±2 kJ/mol)

**NCCC(=S)CF**
→ C=C(S)CF.C=N: energy change 106 kJ/mol, barrier 143 kJ/mol
→ [NH3+]C/C=C(/[S-])CF: energy change 120 kJ/mol, barrier 204 kJ/mol  ([1,3] hydrogen shift)
→ NCC/C(S)=C\F: energy change 6 kJ/mol, barrier 239 kJ/mol  ([1,3] hydrogen shift)
→ NC/C=C(/S)CF: energy change 15 kJ/mol, barrier 241 kJ/mol  ([1,3] hydrogen shift)
→ F.S=C1CCNC1: energy change -3 kJ/mol, barrier 271 kJ/mol  (loss of hydrogen fluoride)